Calculated start, saddle point and product (electronic energies, gas phase; from a machine-learned potential, ±0.03 eV)

C/C(O)=C(\N)C(C)Br → Br.C/C=C(/N)C(C)=O (loss of hydrogen bromide)

Start (Å)
C -2.346 -0.444 -0.679
C -1.113 -0.079 0.068
O -1.323 -0.065 1.414
C 0.077 0.224 -0.487
N 0.158 0.353 -1.910
C 1.317 0.455 0.320
C 1.765 -0.704 1.192
Br 1.144 2.080 1.484
H -3.086 0.351 -0.590
H -2.775 -1.341 -0.234
H -2.122 -0.615 -1.725
H -0.664 0.500 1.838
H 1.006 -0.055 -2.277
H 0.133 1.322 -2.197
H 2.119 0.758 -0.347
H 2.668 -0.450 1.740
H 1.972 -1.558 0.545
H 0.991 -0.998 1.896

Saddle point (Å), 0.63 eV above the start
C -2.325 -0.392 -0.609
C -1.045 -0.099 0.081
O -1.109 0.077 1.354
C 0.173 0.122 -0.600
N 0.073 0.518 -1.952
C 1.379 0.029 0.061
C 1.722 -0.912 1.168
Br 1.001 2.143 1.845
H -2.880 0.540 -0.735
H -2.926 -1.044 0.023
H -2.152 -0.832 -1.584
H -0.334 0.705 1.673
H 0.965 0.506 -2.422
H -0.349 1.429 -2.066
H 2.234 0.426 -0.478
H 2.397 -0.437 1.872
H 2.242 -1.763 0.720
H 0.854 -1.283 1.703

Product (Å), 0.05 eV from the start
C -2.306 -0.442 -0.632
C -1.055 -0.098 0.129
O -1.071 -0.004 1.346
C 0.188 0.135 -0.656
N -0.031 0.649 -1.952
C 1.396 -0.268 -0.225
C 1.730 -0.999 1.034
Br 0.836 2.362 2.582
H -2.697 0.456 -1.112
H -3.047 -0.825 0.062
H -2.094 -1.157 -1.423
H 0.072 1.240 2.108
H 0.835 0.809 -2.444
H -0.570 1.504 -1.951
H 2.229 -0.078 -0.896
H 2.278 -0.347 1.716
H 2.377 -1.847 0.808
H 0.849 -1.356 1.557

Bond lengths, start to saddle to product (Å; atoms in order): O3–H12 0.97, 1.05, 1.85; C6–Br8 2.01, 2.79, 3.89; Br8–H12 2.43, 1.97, 1.44


C=C/C=N/N(C)CN → C=C[CH-]/[NH+]=N\C.C=N

Start (Å)
C -1.736 -2.445 2.081
C -0.789 -1.539 1.812
C -0.627 -0.928 0.507
N 0.316 -0.068 0.335
N 0.534 0.479 -0.893
C -0.543 0.437 -1.859
C 1.172 1.798 -0.745
N 2.417 1.777 -0.036
H -1.833 -2.885 3.062
H -2.435 -2.766 1.319
H -0.091 -1.220 2.575
H -1.304 -1.240 -0.286
H -1.482 0.832 -1.449
H -0.714 -0.583 -2.198
H -0.252 1.032 -2.720
H 1.336 2.175 -1.753
H 0.491 2.482 -0.229
H 3.065 1.156 -0.502
H 2.263 1.395 0.887

Saddle point (Å), 1.94 eV above the start
C -1.298 -2.286 2.360
C -0.467 -1.396 1.798
C -0.612 -0.914 0.449
N 0.258 -0.069 -0.034
N 0.315 0.513 -1.196
C -0.891 0.506 -1.976
C 1.499 1.938 -0.790
N 2.118 1.516 0.311
H -1.154 -2.619 3.375
H -2.136 -2.694 1.811
H 0.365 -0.996 2.366
H -1.414 -1.271 -0.183
H -1.756 0.813 -1.374
H -1.101 -0.488 -2.384
H -0.765 1.196 -2.807
H 2.008 1.996 -1.747
H 0.715 2.680 -0.655
H 2.981 1.044 0.055
H 1.127 0.421 0.529

Product (Å), 1.24 eV from the start
C -1.126 -2.279 2.294
C -0.436 -1.386 1.563
C -0.894 -0.819 0.330
N -0.130 0.064 -0.306
N -0.312 0.724 -1.421
C -1.574 0.388 -2.028
C 2.535 2.074 -0.550
N 2.465 1.216 0.389
H -0.728 -2.669 3.217
H -2.099 -2.630 1.977
H 0.537 -1.057 1.912
H -1.847 -1.085 -0.093
H -2.422 0.624 -1.370
H -1.637 -0.684 -2.268
H -1.671 0.959 -2.947
H 3.362 2.776 -0.656
H 1.728 2.104 -1.275
H 3.269 1.274 1.009
H 0.769 0.296 0.130

Changing bonds at start, saddle and product (Å; atoms numbered as listed): N5–C7 1.47, 1.90, 3.27; N8–H19 1.01, 1.49, 1.95; N4–H19 2.50, 1.15, 1.03